Isomers by computed energy, kJ/mol (electronic energies, gas phase; best shapes found; ±2 kJ/mol)

ClCCC1C=CCC1 < C=C[C@@H]1C[C@H](Cl)[C@H]1C < C=C[C@@H]1C[C@H](Cl)[C@@H]1C < C=CC(C=C)CCCl < C=CC(/C=C/Cl)CC < C[C@@H]1C=C[C@H]1CCCl
0, 69, 77, 78, 79, 98